Calculated reaction energies (gas phase, no zero-point energy; reactants and products apart; closed-shell steps only; from a machine-learned potential)

reactant: C1=CCC=C1.OCCc1ccccn1
product: OCCC1=N[C@H]2C=C[C@@H]1[C@@H]1CC=C[C@@H]12
reaction energy: -1.9 ± 1.0 kcal/mol

reactant: C1=CCC=C1.OCCc1ccccn1
product: OCCC1=C[C@H]2[C@@H](C=N1)[C@H]1C=C[C@@H]2C1
reaction energy: +4.3 ± 1.0 kcal/mol

reactant: C1=CCC=C1.OCCc1ccccn1
product: OCCc1cc(C2C=CCC2)ccn1
reaction energy: -21.8 ± 1.0 kcal/mol

reactant: C[C@]1(Cl)C(O)=C[C@@H]1N
product: C/C(Cl)=C(O)\C=C\N
reaction energy: -12.1 ± 0.6 kcal/mol

reactant: C[C@]1(Cl)C(O)=C[C@@H]1N
product: C=C1C(O)=CC1N.Cl
reaction energy: +22.1 ± 0.6 kcal/mol

reactant: C[C@]1(Cl)C(O)=C[C@@H]1N
product: C[C@]1(Cl)C(=O)C[C@@H]1N
reaction energy: -10.7 ± 0.6 kcal/mol

reactant: C=CO.NC(=O)c1ccccn1
product: NC(=O)[C@]12C=C[C@H](C=N1)C[C@H]2O
reaction energy: -5.2 ± 0.8 kcal/mol

reactant: C=CO.NC(=O)c1ccccn1
product: CC=O.N=C(O)c1ccccn1
reaction energy: +2.3 ± 0.8 kcal/mol

reactant: C=CO.NC(=O)c1ccccn1
product: NC1=C2N=CC=C[C@H]2C[C@H](O)O1
reaction energy: +11.2 ± 0.8 kcal/mol

reactant: C=CO.NC(=O)c1ccccn1
product: NC(=O)C1=CCC(CC=O)C=N1
reaction energy: +0.7 ± 0.8 kcal/mol

reactant: C=CO.NC(=O)c1ccccn1
product: NC1=C2N=CC=C[C@H]2[C@H](O)CO1
reaction energy: +19.1 ± 0.8 kcal/mol

reactant: C=CO.NC(=O)c1ccccn1
product: NC(=O)C1=NC(CC=O)C=CC1
reaction energy: +0.9 ± 0.8 kcal/mol

reactant: Clc1ccc(-c2ccccn2)cc1.O=[O+][O-]
product: Clc1ccc(C2=N[C@H]3OOO[C@H]3C=C2)cc1
reaction energy: -25.0 ± 1.2 kcal/mol

reactant: Clc1ccc(-c2ccccn2)cc1.O=[O+][O-]
product: Clc1ccc(C2=NC=C[C@H]3OOO[C@@H]23)cc1
reaction energy: -22.9 ± 1.2 kcal/mol

reactant: Clc1ccc(-c2ccccn2)cc1.O=[O+][O-]
product: ClC1=C[C@H]2OOO[C@@]2(c2ccccn2)C=C1
reaction energy: -21.6 ± 1.1 kcal/mol

reactant: Clc1ccc(-c2ccccn2)cc1.O=[O+][O-]
product: Cl[C@]12C=CC(c3ccccn3)=C[C@H]1OOO2
reaction energy: -24.9 ± 1.2 kcal/mol

reactant: Clc1ccc(-c2ccccn2)cc1.O=[O+][O-]
product: OOOc1cc(-c2ccccn2)ccc1Cl
reaction energy: -42.9 ± 1.1 kcal/mol

reactant: C=C[C@]1(C)OC(C)=N[C@H]1C
product: C=CC(C)/C(C)=N\C(C)=O
reaction energy: +4.9 ± 0.7 kcal/mol

reactant: C=C[C@]1(C)OC(C)=N[C@H]1C
product: CC(=O)N1CC=C(C)C1C
reaction energy: -14.4 ± 0.7 kcal/mol

reactant: C=C[C@]1(C)OC(C)=N[C@H]1C
product: CC1=N[C@@]2(C)CC[C@]1(C)O2
reaction energy: -8.7 ± 0.7 kcal/mol

reactant: COCOC1(F)CO1
product: COCOC(=O)CF
reaction energy: -27.5 ± 0.6 kcal/mol

reactant: COCOC1(F)CO1
product: COCF.O=C1CO1
reaction energy: +8.4 ± 0.6 kcal/mol